Addition, calculated (gas phase, no zero-point energy; relative to separate molecules; closed-shell steps only; machine-learned potential)

(barrier, reaction energy; kcal/mol)
- CC1=C(F)S1.CN/C=C(/C)S → CN[C@H](C(C)=S)[C@]1(F)S[C@H]1C: 7.3 ± 0.8, -60.2 ± 0.8
- CC(=O)O.O=S=O → CC(=O)OS(=O)O: 9.1 ± 0.5, 5.8 ± 0.5
- C=C(F)C#CF.N#CC1=C(F)N1 → C=C(F)/C(=C\F)C1(C#N)N=C1F: 10.1 ± 0.8, -89.8 ± 0.8
- CC1=C(F)S1.CN/C=C(/C)S → CN/C=C(/C)S[C@]1(F)S[C@H]1C: 25.0 ± 0.8, -60.1 ± 0.8
- C/C=C(/N)NC.O=C(O)c1conn1 → CN[C@H](N)[C@H](C)OC(=O)c1conn1: 44.7 ± 1.0, -12.1 ± 1.0
- CC(Cl)SC#N.O=C=CC1NN1 → CC(Cl)SC(=N)C(=O)C=C1NN1: 45.8 ± 0.8, -12.0 ± 0.8
- C=C(F)CN.OC1CSCO1 → NC[C@H](F)CO[C@H]1CSCO1: 62.9 ± 0.8, -14.1 ± 0.8
- C#CC(O)NN.CN1CC1=O → C=C([C@H]1C(=O)N1C)[C@@H](O)NN: 70.9 ± 2.1, -41.6 ± 0.8